Calculated relative energies of isomers, kJ/mol (gas phase, no zero-point energy; best shapes found; machine-learned potential)

CC(=O)C(=O)CN  0
C=CC(=O)C(N)O  25 ± 2
CC(O)C(=O)C=N  32 ± 2
C[C@H]1O[C@@H](N)C1=O  62 ± 2

N#[N+]C[SiH3]  0
C=[N+]=N[SiH3]  72 ± 1
N=[N+]1C[SiH2]1  119 ± 1

C[NH+]([BH2-]/C(Br)=C\C=N)C=O  0
CN([BH2-]C1(Br)C=C1)/C=[NH+]/O  288 ± 3
C[NH+]([BH2-]C1(Br)C=C1)C1NO1  361 ± 3

C[C@]1(N)SCC2=C1SC[C@@H]2O  0
C/C(O)=C1/CSC(C)(N)C1=S  24 ± 3
CC(=N)C1=C(CS)C(O)CS1  44 ± 3
C[C@@]12N[C@@]13SC[C@H](O)[C@H]3CS2  57 ± 3
C=C(N)C1=C(CS)C(O)CS1  61 ± 3
C=C(O)[C@@H]1CS[C@](C)(N)C1=S  64 ± 3